Calculated relative energies of isomers, kJ/mol (gas phase, no zero-point energy; best shapes found; ±2 kJ/mol)

CC(C)CC(=O)N=[N+]=[N-]  0
CC(C)C/N=N\N=C=O  72
CC(C)/C=C(\O)N=[N+]=[N-]  94

Cc1c[nH]c(O)c1  0
CC1=CN=C(O)C1  12
CC1=CC(O)N=C1  61
C/C(C=N)=C/C=O  83
C=C(C)/C=N\C=O  84
CC1=CN=CC1O  87

[N-]=[N+]=NC(=O)CO  0
OCc1nnno1  68
N=N/N=C(/O)C=O  78

C=C/C=N/N  0
C=C[CH-][NH+]=N  82
C=C=CNN  107
C=C=[C-]N[NH3+]  378

C=C(OC)C1COCC1=O  0
C=C(OC)C1COC=C1O  53
COC1=C2COCC2OC1  61
C=C(/C=C/OCC=O)OC  73
CO/C(C)=C/COC=C=O  131
C=C(OC)C1=C([O-])C[OH+]C1  257

[N-]=[N+]=NC(=O)CN  0
NCc1nnno1  59
[N-]=[N+]=N/C(O)=C\N  85
N=[N+]=N/C([O-])=C/N  152